Addition, calculated barrier and reaction energy (gas phase, electronic energies; relative to separate molecules; closed-shell steps only; ±0.03 eV)

(barrier, reaction energy; eV)
C=CN(N)OC.ON1CC12CO2>>CON(N)CCON1CC12CO2  2.80  -0.61
C=C(CC)NC.S=C1C=NC1>>CC[C@H](C[C@@H]1N=CC1=S)NC  1.12  -0.87
CC(S)C=C=O.N/C(Br)=C(\O)Cl>>C[C@H](S)[C@H](C=O)[C@](N)(Br)C(=O)Cl  1.75  -1.66
ClCC1=NN1.NN1C=CC1Br>>NN1C(Br)=C[C@H]1N1N[C@H]1CCl  1.68  -1.47
N=CSO.SC1C=COC1>>N=CSO[C@H]1C[C@H](S)CO1  1.45  -0.76
CO/N=C(/C)Cl.O=C1C=COC1>>C=C(Cl)N(OC)C1(O)C=COC1  1.85  0.60
C/C=C(\Cl)Br.CC(C)SC=O>>C=C[C@](Cl)(Br)[C@H](O)SC(C)C  1.75  -0.19
CC1=CB1.NPCSC=O>>C=C1BC1OCSCPN  2.87  1.52
CB1CC=CC1.O=C1CC=CO1>>CB1C=C[C@H]([C@H]2COC(=O)C2)C1  1.32  -1.27
C=C(N)NO.OC/C=C/[SiH3]>>C=C(N)NOC(CO)C[SiH3]  2.11  -0.78